Calculated reactions, lowest barriers found (gas phase, electronic energies; relative to separate molecules; products apart, ions in contact; closed-shell steps only; from a machine-learned potential)

From C[C@@H](Cl)[C@](O)(C=O)CN
→ C[C@@H](Cl)C(=O)[C@@H](O)CN: Ea = 40.0 ± 0.7 kcal/mol; energy change -2.3 ± 0.6 kcal/mol
→ C=N.CC(Cl)/C(O)=C/O: Ea = 43.3 ± 0.6 kcal/mol; energy change 29.5 ± 0.6 kcal/mol
→ C[C@@H](Cl)[C@@]1(O)CN[C@@H]1O: Ea = 44.2 ± 0.6 kcal/mol; energy change 10.8 ± 0.6 kcal/mol
→ C[C@@H](Cl)[C@]1(CN)O[C@H]1O: Ea = 53.4 ± 0.6 kcal/mol; energy change 14.3 ± 0.6 kcal/mol
→ C=CC(O)(C=O)CN.Cl: Ea = 56.3 ± 0.6 kcal/mol; energy change 20.4 ± 0.6 kcal/mol  (loss of hydrogen chloride)
→ C=CCl.NC/C(O)=C/O: Ea = 58.4 ± 0.6 kcal/mol; energy change 32.9 ± 0.6 kcal/mol
→ CC(Cl)C(=O)CN.[C-]#[O+].[H][H]: Ea = 65.8 ± 0.6 kcal/mol; energy change 26.2 ± 0.6 kcal/mol
→ CC(Cl)/C(C=O)=C/N.O: Ea = 75.0 ± 0.6 kcal/mol; energy change 0.8 ± 0.6 kcal/mol  (loss of water)
→ CC(Cl)C(=O)C=O.CN: Ea = 99.1 ± 0.6 kcal/mol; energy change 21.8 ± 0.6 kcal/mol  (loss of methylamine)

* * *

From CCCOC(C)=O.CCO
→ CCCO.CCOC(C)=O: Ea = 46.1 ± 0.4 kcal/mol; energy change 0.1 ± 0.4 kcal/mol
→ CCCO[C]O.CCOC: Ea = 108.2 ± 0.5 kcal/mol; energy change 59.3 ± 0.4 kcal/mol

* * *

From COc1ccc(COC(C)=O)cc1
→ C=C1C=CC(OC)=CC1OC(C)=O: Ea = 56.0 ± 0.5 kcal/mol; energy change 27.3 ± 0.5 kcal/mol  ([3,3] sigmatropic shift)
→ CC=O.COc1ccc(C=O)cc1: Ea = 73.2 ± 0.5 kcal/mol; energy change 25.8 ± 0.5 kcal/mol  (loss of acetaldehyde)

* * *

From CB(CO)N=O.CBN1CC1
→ CB(COB(C)N1CC1)N=O.[H][H]: Ea = 26.3 ± 2.1 kcal/mol; energy change -23.1 ± 2.1 kcal/mol
→ CB(CBN1CC1)N=O.CO: Ea = 41.4 ± 2.1 kcal/mol; energy change -2.6 ± 2.1 kcal/mol

* * *

From CC#CCC(=O)OCOC(F)(F)F
→ CC#CCC(=O)OCF.O=C(F)F: Ea = 56.0 ± 0.9 kcal/mol; energy change 8.4 ± 0.9 kcal/mol
→ C=O.CC#CCC(=O)OC(F)(F)F: Ea = 58.5 ± 0.9 kcal/mol; energy change 19.8 ± 0.9 kcal/mol  (loss of formaldehyde)
→ CC#C/C=C(/O)OCOC(F)(F)F: Ea = 68.8 ± 0.9 kcal/mol; energy change 19.9 ± 0.9 kcal/mol  ([1,3] hydrogen shift)
→ CC#CCOCOC(F)(F)F.[C-]#[O+]: Ea = 108.6 ± 0.9 kcal/mol; energy change 23.6 ± 0.9 kcal/mol  (loss of carbon monoxide)

* * *

From CC(C)C1(N)CNC1=O
→ C=C(N)C(C)C.N=C=O: Ea = 52.6 ± 0.6 kcal/mol; energy change 6.3 ± 0.6 kcal/mol  (retro-[2+2] cycloaddition)
→ C=[NH+]/C([O-])=C(\N)C(C)C: Ea = 55.3 ± 2.1 kcal/mol; energy change 33.8 ± 2.1 kcal/mol  (ring opening)
→ CC(C)[C@@]12CN[C@]1(O)N2: Ea = 70.0 ± 0.7 kcal/mol; energy change 41.3 ± 0.6 kcal/mol

* * *

From COCCC(=O)OCc1ccc(F)cc1
→ C=C1C=CC(F)=CC1OC(=O)CCOC: Ea = 58.9 ± 1.1 kcal/mol; energy change 29.4 ± 1.1 kcal/mol  ([3,3] sigmatropic shift)

* * *

From COC(C)=O.Oc1ccccc1
→ CO[C@@](C)(O)[C@@H]1C=CC=CC1=O: Ea = 33.3 ± 0.5 kcal/mol; energy change 18.6 ± 0.5 kcal/mol  (addition)
→ CO[C@@]1(C)O[C@H]2C=C[C@]1(O)C=C2: Ea = 62.6 ± 0.6 kcal/mol; energy change 42.4 ± 0.6 kcal/mol  ([4+2] cycloaddition)
→ C=C(OC)OC1C=CC=C(O)C1: Ea = 67.7 ± 0.5 kcal/mol; energy change 45.4 ± 0.5 kcal/mol  (addition)
→ CC(=O)OCC1C=CCC(O)=C1: Ea = 76.7 ± 0.5 kcal/mol; energy change 7.7 ± 0.5 kcal/mol  (addition)

* * *

From C[C@@H]1C(=N)[C@@H]1S.Nc1ccnoc1=O
→ C[C@H]1[C@@H](S)[C@]1(N)[C@H]1C=NOC(=O)C1=N: Ea = 27.4 ± 1.0 kcal/mol; energy change -17.3 ± 1.0 kcal/mol  (addition)
→ CC(C#N)CS.N=C1CC=NOC1=O: Ea = 43.6 ± 1.0 kcal/mol; energy change -22.9 ± 1.0 kcal/mol

* * *

From C=C(C)ON(N)N(N)CN
→ C=C(C)[O-].NC/[N+](N)=N/N: Ea = 33.1 ± 2.1 kcal/mol; energy change 4.3 ± 0.7 kcal/mol  (dissociation)

* * *

From Br[C@@H]1[C@H]2O[C@@H]12
→ O=C/C=C\Br: Ea = 23.1 ± 0.4 kcal/mol; energy change -56.4 ± 0.3 kcal/mol
→ BrC1C=CO1: Ea = 40.0 ± 0.6 kcal/mol; energy change -31.1 ± 0.3 kcal/mol
→ BrC1[C]OC1: Ea = 50.6 ± 0.4 kcal/mol; energy change 5.8 ± 0.3 kcal/mol
→ Br[C-]1[C@H]2[OH+][C@@H]12: Ea = 65.9 ± 0.4 kcal/mol; energy change 64.1 ± 0.4 kcal/mol  (hydrogen shift)

* * *

From NC(=O)CC(=O)OCCCl
→ N=C(O)CC(=O)OCCCl: Ea = 47.1 ± 0.7 kcal/mol; energy change 12.8 ± 0.7 kcal/mol  ([1,3] hydrogen shift)
→ C=CCl.NC(=O)CC(=O)O: Ea = 54.9 ± 0.7 kcal/mol; energy change 15.8 ± 0.7 kcal/mol
→ O=C1CC(O)(OCCCl)N1: Ea = 58.1 ± 0.7 kcal/mol; energy change 28.9 ± 0.7 kcal/mol
→ O=C1CC(=O)N1.OCCCl: Ea = 66.6 ± 0.7 kcal/mol; energy change 30.6 ± 0.7 kcal/mol